Calculated reactions, lowest barriers found (electronic energies, gas phase; reactants and products apart; closed-shell steps only; machine-learned potential)

Reactions of C[C@]1(O)C[C@H](C#N)O1
* CC(=O)CC(O)C#N, ΔE -0.62 ± 0.02 eV   barrier 1.76 ± 0.02 eV
* C=CC#N.CC(=O)O, ΔE -0.48 ± 0.02 eV   barrier 3.00 ± 0.02 eV

* * *

Reactions of C1=C2CCP2C1.CC#CC(O)O
* CC#CC(O)OC12CCP1CC2, ΔE -1.86 ± 0.04 eV   barrier 1.63 ± 0.04 eV

* * *

Reactions of C=C=CC(N)=O
* C=C1C=C(N)O1, ΔE 1.08 ± 0.02 eV   barrier 1.94 ± 0.02 eV
* C=C(N)C=C=O, ΔE 0.20 ± 0.02 eV   barrier 1.98 ± 0.02 eV
* C=C=CC(=N)O, ΔE 0.53 ± 0.02 eV   barrier 2.05 ± 0.02 eV
* C#C/C=C(/N)O, ΔE 0.76 ± 0.02 eV   barrier 2.14 ± 0.02 eV
* C#CC.N=C=O, ΔE 0.73 ± 0.02 eV   barrier 2.57 ± 0.02 eV
* C#C/C=C(\[NH3+])[O-], ΔE 1.61 ± 0.02 eV   barrier 2.73 ± 0.02 eV
* C=C=C.N=C=O, ΔE 0.79 ± 0.02 eV   barrier 3.33 ± 0.02 eV

* * *

Reactions of C=C(C)C(N)(N)CC
* C=C(C)C(=N)CC.N, ΔE 0.33 ± 0.02 eV   barrier 2.44 ± 0.02 eV
* C=CC.CCC(=N)N, ΔE 0.42 ± 0.02 eV   barrier 3.60 ± 0.03 eV
* CCC1(N)NC1(C)C, ΔE 0.34 ± 0.02 eV   barrier 3.70 ± 0.09 eV

* * *

Reactions of C=C=CC(C)C
* C#CC.C=CC, ΔE 1.06 ± 0.01 eV   barrier 2.57 ± 0.01 eV
* C=C[C@H]1C[C@H]1C, ΔE -0.16 ± 0.01 eV   barrier 2.60 ± 0.09 eV
* C=CC=C(C)C, ΔE -0.70 ± 0.01 eV   barrier 3.08 ± 0.01 eV
* C#CC=C(C)C.[H][H], ΔE 1.34 ± 0.01 eV   barrier 3.34 ± 0.01 eV
* C=C(C)/C=C/C, ΔE -0.73 ± 0.01 eV   barrier 3.89 ± 0.01 eV

* * *

Reactions of CCSOCS/C(C)=C\N
* CCSOCC(N)C(C)=S, ΔE 0.04 ± 0.03 eV   barrier 2.45 ± 0.09 eV
* CCSOCSC(C)C=N, ΔE 0.20 ± 0.03 eV   barrier 3.01 ± 0.03 eV
* C=C=CN.CCSOCS, ΔE 1.84 ± 0.03 eV   barrier 3.72 ± 0.03 eV
* C/C(=C/N)SC=O.CCS, ΔE -0.45 ± 0.03 eV   barrier 3.81 ± 0.09 eV

* * *

Reactions of CC(C)OC(C)(C)F
* C=C(C)OC(C)C.F, ΔE 0.98 ± 0.02 eV   barrier 2.14 ± 0.02 eV
* C=CC.CC(C)(O)F, ΔE 0.73 ± 0.02 eV   barrier 2.98 ± 0.02 eV
* CC(C)=O.CC(C)F, ΔE 0.41 ± 0.02 eV   barrier 3.19 ± 0.03 eV
* C=C(C)F.CC(C)O, ΔE 1.10 ± 0.02 eV   barrier 3.19 ± 0.02 eV

* * *

Reactions of CC(N)(O)N=O
* CN(O)C(N)=O, ΔE -1.17 ± 0.02 eV   barrier 1.64 ± 0.02 eV
* CC(=O)N=O.N, ΔE 0.67 ± 0.09 eV   barrier 1.77 ± 0.02 eV
* CC(=N)O.N=O, ΔE 0.74 ± 0.02 eV   barrier 2.03 ± 0.02 eV
* CC1(O)NN1O, ΔE 0.87 ± 0.02 eV   barrier 2.44 ± 0.02 eV
* CC(=N)N=O.O, ΔE 0.68 ± 0.02 eV   barrier 2.62 ± 0.02 eV